Isomers, calculated energies in kcal/mol (electronic energies, gas phase; best shapes found; from a machine-learned potential, ±0.6 kcal/mol)

| isomer | energy |
|---|---|
| CN/C(CN)=N/C=C=N | 0.0 |
| CN/C(CN)=N/C#CN | 8.8 |
| C=C(N=C=C(N)N)NC | 9.6 |
| CNC1(N=C=CN)CN1 | 26.8 |

| isomer | energy |
|---|---|
| CC(=O)[S+]1CC1(C)C | 0.0 |
| CC1=C[SH+]C(C)(O)C1 | 0.8 |
| C=C(C)C/[S+]=C(\C)O | 5.4 |
| C=C(C)C[SH+]C(C)=O | 15.2 |
| C=C1OCC(C)C[SH+]1 | 17.8 |
| C=C(C)C[SH+]C(=C)O | 26.9 |